Calculated relative energies of isomers, eV (electronic energies, gas phase; best shapes found; ±0.04 eV)

N#Cc1ccc(/C=C(\[O-])CO)cc1 < N#Cc1ccc(/C=C(/[O-])CO)cc1 < N#Cc1ccc(CC(=O)C[O-])cc1 < N#Cc1c[c-]c(CC(=O)CO)cc1 < N#CC1=CC2OCC(=O)CC2=C[CH-]1
0.00, 0.15, 1.13, 1.53, 1.69